Isomers by computed energy, kcal/mol (gas phase, electronic energies; best shapes found; machine-learned potential, ±0.9 kcal/mol)

COc1ccc(C(CBr)CC=O)cc1 < C=COC1C=C(OC)C=C/C1=C\CBr < COC1=C[C@H]2O[C@@H]3C[C@@H](CBr)C2=C[C@H]13
0.0, 45.9, 74.5

CC(O)(S)/C(N)=N/P < CC(O)([S-])/C(N)=[NH+]/P < CC([OH2+])([S-])/C(N)=N/P
0.0, 8.7, 27.0

CC(COC=O)c1ccc(F)cc1 < O=CCC(CO)c1ccc(F)cc1 < O=CC[C@H]1CO[C@@H]2C=C(F)C=C[C@@H]12 < OC[C@H]1C[C@@H]2O[C@@H]3C=C1[C@H]2C=C3F
0.0, 13.1, 43.8, 64.4

CC1C(=O)CSC1(C)C < C=C(O)C(C)CC(C)=S < C=C(C)SC/C(O)=C/C
0.0, 26.4, 28.9